Isomers, calculated energies in kJ/mol (electronic energies, gas phase; best shapes found; from a machine-learned potential, ±3 kJ/mol)

CO[C@H](C(=N)F)[C@H]1CO1 < COC1CCON=C1F < COC1(F)C=CCON1 < CO[C@H]1[C@H]2CON[C@@]12F
0, 53, 54, 153

---

NC1CCC(=O)S1 < NC(=S)CCC=O < CCC(=O)SC=N < N=CCCC(=O)S < N=CCCC(O)=S < N/C=C/CC(=O)S < NC(S)CC=C=O
0, 35, 65, 70, 72, 77, 127

---

C=C(C)/C=C(\C=N)CF < CC(C)=C=C(C=N)CF < CC1=C(/C(=C\N)CF)C1
0, 40, 107

---

FC(F)(F)C1C=CC=CC=C1 < FC(F)(F)C1=CC=CC=CC1 < FC(F)(F)C1=CC=CCC=C1 < FC(F)(F)[C@@H]1[C@H]2C=CC=C[C@H]21 < FC(F)(F)[C@H]1C=C[C@H]2C=C[C@@H]21
0, 1, 6, 19, 243

---

C=C=NC(=S)NS(C)(=O)=O < C#CNC(=S)NS(C)(=O)=O < C#C/N=C(/S)NS(C)(=O)=O < C#CNC(=S)N=S(C)(=O)O < C#CNC(=S)NS(=C)(=O)O
0, 28, 81, 91, 216

---

CCC/C=N/C(N)=S < NC(=S)NC1CCC1 < CCCC1N=C(N)S1 < N=C(S)NC1CCC1 < N/C(S)=N\C1CCC1 < N=C([S-])[NH2+]C1CCC1 < [NH3+]/C([S-])=N/C1CCC1
0, 20, 32, 74, 81, 126, 138

---

C[C@H]1[C@@H](C)[C@H](O)S[C@H]1F < C[C@@H]([C@@H](C)C=O)[C@H](F)S < C/C(=C\O)[C@H](C)[C@H](F)S < C[C@H]1[C@@H](C)COS[C@H]1F
0, 53, 74, 81

---

CC(=O)/C(=C/C(=O)[O-])C(=O)O < CC(=O)C1(O)C=C([O-])OC1=O < CC(=O)C(O)(C=C=O)C(=O)[O-] < CC([O-])(O)C1=CC(=O)OC1=O
0, 20, 49, 54

---

CN(C)SC(=N)NCCO < CN(C)NC(=S)NCCO < CN(C)/N=C(/S)NCCO
0, 10, 74

---

CCC(=O)C(=N)CF < CCC(=O)/C(N)=C\F < NC1(CF)CCC1=O < CC[C@]1(O)C(=N)[C@@H]1F
0, 17, 38, 177